Calculated reaction path (gas phase, no zero-point energy; ±0.5 kcal/mol)

CC[C@@H]1[C@H](O)C1(C)C → C=C(C)C(CC)CO

Reactant (Å):
C -1.863 0.016 2.194
C -0.706 -0.598 1.415
C -0.012 0.437 0.569
C -0.527 0.754 -0.806
O -1.633 0.010 -1.236
C 0.820 0.094 -0.649
C 2.028 0.960 -0.911
C 0.982 -1.344 -1.066
H -2.600 0.436 1.509
H -2.360 -0.726 2.817
H -1.512 0.818 2.844
H 0.014 -1.041 2.108
H -1.082 -1.403 0.787
H 0.339 1.297 1.129
H -0.541 1.793 -1.117
H -1.538 -0.147 -2.178
H 2.887 0.611 -0.336
H 2.300 0.939 -1.968
H 1.836 1.995 -0.631
H 1.322 -1.399 -2.102
H 0.053 -1.901 -0.987
H 1.731 -1.842 -0.447

Transition state (Å), 67.9 kcal/mol above it:
C -1.776 -0.385 2.048
C -0.780 -0.832 0.987
C 0.040 0.327 0.413
C -0.666 1.031 -0.796
O -2.024 1.189 -0.629
C 1.290 -0.021 -0.308
C 1.868 1.194 -0.769
C 1.579 -1.373 -0.870
H -2.476 0.341 1.642
H -2.343 -1.232 2.433
H -1.256 0.079 2.887
H -0.093 -1.561 1.423
H -1.305 -1.345 0.177
H 0.223 1.064 1.201
H -0.416 0.525 -1.737
H -2.457 1.151 -1.483
H 2.116 1.920 0.005
H 2.622 1.147 -1.551
H 0.779 1.750 -1.099
H 2.154 -1.292 -1.794
H 0.676 -1.947 -1.073
H 2.179 -1.967 -0.172

Product (Å), at -3.5 kcal/mol:
C -1.302 -0.395 2.242
C -0.452 -0.797 1.042
C -0.022 0.388 0.159
C -1.068 0.747 -0.887
O -2.263 1.156 -0.232
C 1.299 0.116 -0.522
C 2.358 0.902 -0.313
C 1.382 -1.078 -1.433
H -2.228 0.078 1.927
H -1.541 -1.266 2.852
H -0.759 0.311 2.871
H 0.449 -1.299 1.403
H -0.991 -1.526 0.433
H 0.108 1.265 0.799
H -1.266 -0.122 -1.523
H -2.891 1.427 -0.902
H 2.297 1.761 0.341
H 3.308 0.703 -0.789
H -0.682 1.553 -1.517
H 2.405 -1.240 -1.764
H 0.758 -0.944 -2.318
H 1.035 -1.982 -0.931

Bond lengths, start to saddle to product (Å; atoms in order): C4-C6 1.51, 2.27, 2.48; C7-H19 1.09, 1.27, 3.33; C4-H19 2.67, 1.64, 1.09


C=NC1(C)C[NH2+][B-]1(C)CCl → C=[NH+]C1(C)CN[B-]1(C)CCl ([1,4] hydrogen shift)

Reactant (Å):
C -0.557 -2.335 -1.321
N -0.807 -1.572 -0.338
C -0.617 -0.136 -0.453
C -0.604 0.443 -1.849
C -1.628 0.469 0.527
N -0.756 0.263 1.729
B 0.545 0.301 0.652
C 1.077 1.805 0.543
C 1.664 -0.783 1.031
Cl 2.711 -1.026 -0.419
H -0.218 -1.982 -2.294
H -0.672 -3.405 -1.189
H 0.280 0.126 -2.401
H -1.489 0.151 -2.423
H -0.573 1.531 -1.796
H -1.751 1.537 0.377
H -2.596 -0.022 0.614
H -0.853 0.937 2.476
H -0.899 -0.675 2.086
H 1.561 2.125 1.470
H 1.834 1.871 -0.242
H 0.311 2.547 0.302
H 1.267 -1.769 1.267
H 2.335 -0.470 1.830

Transition state (Å), 27.1 kcal/mol above it:
C -0.612 -2.413 -0.944
N -0.756 -1.404 -0.187
C -0.593 -0.006 -0.506
C -0.558 0.355 -1.957
C -1.610 0.610 0.481
N -0.796 0.105 1.606
B 0.520 0.408 0.723
C 1.023 1.930 0.668
C 1.724 -0.638 0.987
Cl 2.636 -0.918 -0.553
H -0.399 -2.291 -1.998
H -0.689 -3.405 -0.520
H 0.312 -0.085 -2.446
H -1.460 0.031 -2.487
H -0.475 1.436 -2.055
H -1.617 1.694 0.400
H -2.634 0.223 0.445
H -0.994 0.456 2.532
H -0.869 -1.182 1.001
H 1.436 2.231 1.636
H 1.834 2.029 -0.059
H 0.265 2.670 0.401
H 1.410 -1.629 1.313
H 2.465 -0.273 1.696

Product (Å), at 21.0 kcal/mol:
C -0.515 -2.377 -1.107
N -0.751 -1.434 -0.273
C -0.643 -0.022 -0.434
C -0.574 0.427 -1.861
C -1.635 0.586 0.572
N -0.789 0.255 1.724
B 0.485 0.404 0.821
C 1.063 1.885 0.582
C 1.650 -0.686 1.098
Cl 2.560 -1.045 -0.433
H -0.282 -2.135 -2.131
H -0.526 -3.398 -0.759
H 0.320 0.040 -2.353
H -1.454 0.126 -2.438
H -0.508 1.512 -1.881
H -1.720 1.655 0.361
H -2.642 0.152 0.583
H -0.922 0.852 2.529
H -0.925 -1.648 0.714
H 1.543 2.245 1.497
H 1.825 1.902 -0.201
H 0.304 2.625 0.312
H 1.298 -1.655 1.453
H 2.404 -0.335 1.801

Bond lengths, start to saddle to product (Å; atoms in order): N6-H19 1.01, 1.42, 2.16; N2-H19 2.59, 1.21, 1.02